Lowest calculated barriers found (gas phase, electronic energies; products apart; from a machine-learned potential, ±0.6 kcal/mol)

Reactions of OCO/N=C/C#CBr
- C=O.O/N=C/C#CBr: activation energy 55 kcal/mol, energy change 18 kcal/mol  (loss of formaldehyde)
- N#CC#CBr.OCO: activation energy 62 kcal/mol, energy change -26 kcal/mol